Calculated barriers for different R in [R]C=CC(C)=O with hydrogen cyanide (addition) (gas phase, no zero-point energy; relative to separate molecules; lowest routes found; from a machine-learned potential, ±0.7 kcal/mol)

R = mercapto: C#N.CC(=O)/C=C/S → C/C(O)=C/C(S)C#N

| R | barrier relative to R = H (kcal/mol) | reaction energy (kcal/mol) |
|---|---|---|
| acetoxy | -1.1 | -18.7 |
| dimethylphosphino | 1.1 | -18.8 |
| cyanomethyl | 0.5 | -16.3 |
| mercapto | -0.3 | -13.5 |
| ethyl | -3.0 | -18.2 |
| H | 0.0 | -19.4 |
(R = H: 31.9 kcal/mol)